Loss of hydrogen fluoride, calculated barrier (electronic energies, gas phase; closed-shell steps only; ±0.5 kcal/mol)

barrier in kcal/mol
C=C(C=O)ONC(C)(F)Br>>C=C(C=O)O/N=C(\C)Br.F  55
OCC(F)(CCl)C1=C[SiH2]1>>F.OC/C(=C\Cl)C1=C[SiH2]1  63
CC(F)(C=O)CN>>C/C(C=O)=C/N.F  65
CCC(=O)C(F)P>>CCC(=O)C=P.F  55
COCC1=NCCC1F>>COCC1=CCC=N1.F  66
C/[O+]=C(\O)CF>>C/[O+]=C1/CO1.F  57
F/C=C/P>>C#CP.F  72
FC(F)(F)/C=C\P>>F.FC(F)=C=CP  85
C=C(F)C(C)CC>>C#CC(C)CC.F  74
C=C=C1CC(F)(CN)NC1=C>>C=C=C1CC(CN)=NC1=C.F  39
CNC[C@@H]1C[C@@H]1F>>CNCC1C=C1.F  80
C/C=C(\C)C(C)C(F)=S>>C/C=C(\C)C(C)=C=S.F  62
C=C=CCC(N)F>>C=C=C/C=C\N.F  47
FC/C=C/P>>C=C=CP.F  77
C=CC(F)OC(C)=N>>C=C=COC(C)=N.F  71
[NH+]#CCC(F)(F)F>>F.[NH+]#CC=C(F)F  62
FC(F)/C=C\P>>F.FC=C=CP  79
C/C(=C\Br)C1(F)CC1>>C/C(=C\Br)C1=CC1.F  74
FCCOC(F)(CF)COCl>>C=COC(F)(CF)COCl.F  69
[NH+]#CCC(F)F>>F.[NH+]#C/C=C/F  60
NOC([SiH3])CF>>C=C([SiH3])ON.F  62
CC[C@@H]([C@H](C)N)[C@H](F)CO>>CC[C@H](/C=C\O)[C@H](C)N.F  56